Lowest calculated barriers found (electronic energies, gas phase; products apart; from a machine-learned potential, ±2 kJ/mol)

**C=CCN/C=C/C#N**
→ C=CCC(C#N)C=N: ΔE -2 kJ/mol   barrier 180 kJ/mol  ([3,3] sigmatropic shift)
→ N#CC1C=NCCC1: ΔE -69 kJ/mol   barrier 266 kJ/mol
→ C=C=C.N#CCC=N: ΔE 144 kJ/mol   barrier 295 kJ/mol
→ CC1CN1/C=C/C#N: ΔE 47 kJ/mol   barrier 303 kJ/mol
→ C=C[C@H]1N[C@H]1C=C=N: ΔE 160 kJ/mol   barrier 427 kJ/mol

---

**C=CC(Cl)N/C=C/[SiH3]**
→ N=CC([SiH3])C/C=C\Cl: ΔE -7 kJ/mol   barrier 180 kJ/mol  ([3,3] sigmatropic shift)
→ N=CC([SiH3])C/C=C/Cl: ΔE -2 kJ/mol   barrier 191 kJ/mol  ([3,3] sigmatropic shift)
→ Cl.[SiH3]C1C=NC=CC1: ΔE -4 kJ/mol   barrier 211 kJ/mol  (loss of hydrogen chloride)
→ [SiH3][C@H]1C=N[C@@H](Cl)CC1: ΔE -74 kJ/mol   barrier 272 kJ/mol
→ C=CC(Cl)/N=C/C[SiH3]: ΔE 2 kJ/mol   barrier 283 kJ/mol  ([1,3] hydrogen shift)
→ C[C@H]1[C@@H](Cl)N=C[C@H]1[SiH3]: ΔE -73 kJ/mol   barrier 320 kJ/mol

---

**C=CCN/C=C/CCO**
→ C=CCC(C=N)CCO: ΔE -26 kJ/mol   barrier 180 kJ/mol  ([3,3] sigmatropic shift)
→ C=CC.N=C=CCCO: ΔE 89 kJ/mol   barrier 269 kJ/mol  (loss of propene)
→ C=CC/N=C/CCCO: ΔE -20 kJ/mol   barrier 279 kJ/mol  ([1,3] hydrogen shift)
→ CC1CN1/C=C/CCO: ΔE 48 kJ/mol   barrier 311 kJ/mol
→ C=C1CNCC1CCO: ΔE -51 kJ/mol   barrier 485 kJ/mol